Computed barriers for different R in [R]C(Cl)C[S-] ([1,3] hydrogen shift) (gas phase, no zero-point energy; closed-shell steps only; lowest routes found; ±0.5 kcal/mol)

R = hydroxymethyl: OCC(Cl)C[S-] → OC[C-](Cl)CS

barrier, kcal/mol
O=[N+]([O-])C(Cl)C[S-] → [O-][N+]([O-])=C(Cl)CS: 32
N#Cc1ccc(C(Cl)C[S-])cc1 → N#Cc1ccc([C-](Cl)CS)cc1: 34
N#CC(Cl)C[S-] → N#C[C-](Cl)CS: 35
O=CC(Cl)C[S-] → [O-]/C=C(/Cl)CS: 35
FC(F)(F)c1ccc(C(Cl)C[S-])cc1 → FC(F)(F)c1ccc([C-](Cl)CS)cc1: 36
[S-]CC(Cl)c1ccncc1 → SCC(Cl)=C1C=C[N-]C=C1: 36
FC(F)(F)C(Cl)C[S-] → FC(F)(F)[C-](Cl)CS: 37
CS(=O)(=O)C(Cl)C[S-] → CS(=O)([O-])=C(Cl)CS: 37
COC(=O)C(Cl)C[S-] → CO/C([O-])=C(\Cl)CS: 37
CC(=O)C(Cl)C[S-] → C/C([O-])=C(\Cl)CS: 38
[S-]CC(Cl)Br → SC[C-](Cl)Br: 38
[S-]CC(Cl)c1ccc(Cl)cc1 → SC[C-](Cl)c1ccc(Cl)cc1: 38
FC(F)(F)OC(Cl)C[S-] → FC(F)(F)O[C-](Cl)CS: 39
CS(=O)C(Cl)C[S-] → C/S([O-])=C(\Cl)CS: 40
[S-]CC(Cl)Cl → SC[C-](Cl)Cl: 40
CSC(Cl)C[S-] → CS[C-](Cl)CS: 40
NC(=O)C(Cl)C[S-] → N/C([O-])=C(/Cl)CS: 41
CP(C)C(Cl)C[S-] → CP(C)[C-](Cl)CS: 41
C=C(C)C(Cl)C[S-] → [CH2-]/C(C)=C(/Cl)CS: 42
FC(F)C(Cl)C[S-] → FC(F)[C-](Cl)CS: 43
[S-]CC(Cl)c1ccco1 → SC[C-](Cl)c1ccco1: 43
O=C(O)C(Cl)C[S-] → [O-]/C(O)=C(/Cl)CS: 44
FC(Cl)C[S-] → F[C-](Cl)CS: 45
FCC(Cl)C[S-] → FC[C-](Cl)CS: 45
[SiH3]C(Cl)C[S-] → [SiH3][C-](Cl)CS: 45
[S-]CC(Cl)c1cccs1 → SC[C-](Cl)c1cccs1: 45
C[Si](C)(C)C(Cl)C[S-] → C[Si](C)(C)[C-](Cl)CS: 45
[S-]CC(Cl)c1ccccc1 → SC[C-](Cl)c1ccccc1: 46
N#CCC(Cl)C[S-] → N#CC[C-](Cl)CS: 47
[S-]CC(S)Cl → SC[C-](S)Cl: 47
CC(C)(C)C(Cl)C[S-] → CC(C)(C)[C-](Cl)CS: 47
OCCC(Cl)C[S-] → OCC[C-](Cl)CS: 47
COCC(Cl)C[S-] → COC[C-](Cl)CS: 47
NCC(Cl)C[S-] → NC[C-](Cl)CS: 48
[S-]CC(Cl)C1CCC1 → SC[C-](Cl)C1CCC1: 48
O=C(O)CC(Cl)C[S-] → O=C(O)C[C-](Cl)CS: 48
[S-]CC(Cl)C1CC1 → SC[C-](Cl)C1CC1: 48
C#CCC(Cl)C[S-] → C#CC[C-](Cl)CS: 49
CCC(Cl)C[S-] → CC[C-](Cl)CS: 49
[S-]CC(Cl)Cc1ccccc1 → SC[C-](Cl)Cc1ccccc1: 49
[S-]CCCl → SC[CH-]Cl: 50
CC(Cl)C[S-] → C[C-](Cl)CS: 50
C=CCC(Cl)C[S-] → C=CC[C-](Cl)CS: 50
CC(C)C(Cl)C[S-] → CC(C)[C-](Cl)CS: 51
OCC(Cl)C[S-] → OC[C-](Cl)CS: 52
OC(Cl)C[S-] → O[C-](Cl)CS: 57